[R]C(=O)CCC(=O)F: calculated barriers against R (electronic energies, gas phase; closed-shell steps only; lowest routes found; ±0.03 eV)

R = chloromethyl: O=C(F)CCC(=O)CCl → OC1(F)CC=C(CCl)O1

barrier, eV
O=CCCC(=O)F → OC1(F)CC=CO1: 2.41
O=C(F)CCC(=O)CCl → OC1(F)CC=C(CCl)O1: 2.41
CC(=O)C(=O)CCC(=O)F → CC(=O)C1=CCC(O)(F)O1: 2.41
O=C(F)CCC(=O)S → OC1(F)CC=C(S)O1: 2.55
O=C(F)CCC(=O)OC(F)(F)F → OC1(F)CC=C(OC(F)(F)F)O1: 2.65